Calculated reactions, lowest barriers found (electronic energies, gas phase; reactants and products apart; ±0.5 kcal/mol)

# Cl[SiH2]C1CO1.P

| product | barrier (kcal/mol) | reaction energy (kcal/mol) | kind |
|---|---|---|---|
| ClCC1O[PH3][SiH2]1 | 51 | 21 |  |
| P[Si@H](Cl)[C@@H]1CO1.[H][H] | 59 | -2 |  |

---

# C=C(C)[SiH2]Cl.P

| product | barrier (kcal/mol) | reaction energy (kcal/mol) | kind |
|---|---|---|---|
| CC(C)(P)[SiH2]Cl | 42 | -25 | addition |
| CC(CP)[SiH2]Cl | 46 | -22 | addition |
| C=C(C)[SiH](P)Cl.[H][H] | 59 | -2 |  |
| C=C(C)[SiH3].PCl | 70 | 25 |  |

---

# CO[SiH2]Cl.P

| product | barrier (kcal/mol) | reaction energy (kcal/mol) | kind |
|---|---|---|---|
| CO.P[SiH2]Cl | 52 | 21 |  |
| CO[SiH](P)Cl.[H][H] | 57 | -1 |  |